Lowest calculated barriers found (electronic energies, gas phase; products apart; from a machine-learned potential)

# C=CCC(Br)COC

| product | barrier (kJ/mol) | reaction energy (kJ/mol) | kind |
|---|---|---|---|
| C=CCC(CBr)OC | 230 ± 3 | 0 ± 2 |  |
| Br.C=CC/C=C\OC | 233 ± 2 | 84 ± 2 | loss of hydrogen bromide |
| Br.C=C/C=C\COC | 237 ± 2 | 83 ± 3 | loss of hydrogen bromide |
| CO[C@@H]1CC[C@@H](Br)C1 | 380 ± 9 | -75 ± 2 |  |
| C.C=CCC(Br)C=O | 382 ± 9 | 4 ± 2 | loss of methane |